Computed reactant, transition state and product (gas phase, electronic energies; ±3 kJ/mol)

CSC1=C(F)NC(C)(CO)S1 → CS[C@@H]1S[C@@]2(C)CO[C@]1(F)N2

Start (Å)
C 1.401 0.078 -3.359
S -0.340 -0.354 -3.131
C -0.443 -0.323 -1.399
C -0.693 -1.361 -0.590
F -0.912 -2.602 -0.995
N -0.750 -1.158 0.786
C -0.184 0.155 1.097
C 1.276 0.018 1.478
C -0.996 0.818 2.200
O -2.375 0.843 1.909
S -0.325 1.175 -0.456
H 1.553 0.182 -4.430
H 1.624 1.022 -2.869
H 2.042 -0.710 -2.975
H -1.702 -1.239 1.138
H 1.364 -0.602 2.370
H 1.714 0.998 1.667
H 1.827 -0.457 0.668
H -0.884 0.236 3.115
H -0.597 1.820 2.379
H -2.476 1.291 1.060

Saddle point (Å), 207 kJ/mol above the start
C 1.600 -0.427 -3.005
S 0.371 0.890 -2.862
C -0.141 0.705 -1.188
C -0.786 -0.537 -0.784
F -1.526 -1.234 -1.585
N -0.591 -0.957 0.430
C -0.072 0.145 1.284
C 0.614 -0.371 2.522
C -1.304 1.063 1.546
O -1.981 1.364 0.412
S 1.090 0.969 0.139
H 2.043 -0.329 -3.994
H 1.135 -1.408 -2.922
H 2.375 -0.311 -2.250
H -1.227 -1.640 0.824
H 0.996 0.474 3.092
H 1.443 -1.030 2.273
H -0.098 -0.905 3.152
H -1.938 0.512 2.278
H -0.889 1.932 2.084
H -1.036 1.389 -0.764

Product (Å), -41 kJ/mol from the start
C 1.403 -0.752 -2.469
S 0.460 0.739 -2.824
C -0.258 1.151 -1.233
C -1.216 0.136 -0.594
F -2.038 -0.457 -1.469
N -0.390 -0.801 0.124
C 0.060 0.147 1.151
C 0.924 -0.443 2.228
C -1.270 0.773 1.591
O -2.011 0.814 0.364
S 0.946 1.394 0.131
H 1.983 -0.946 -3.369
H 0.754 -1.594 -2.259
H 2.075 -0.577 -1.632
H -0.998 -1.501 0.546
H 1.270 0.333 2.909
H 1.788 -0.935 1.788
H 0.355 -1.174 2.805
H -1.788 0.133 2.310
H -1.166 1.779 1.990
H -0.806 2.074 -1.405

Changing bonds at start, saddle and product (Å; atoms numbered as listed): O10-H21 0.96, 1.51, 2.48; C3-H21 3.58, 1.20, 1.09; C4-O10 3.73, 2.54, 1.42


C=C(OC(C)=O)OC(O)Br → Br.C=C(OC=O)OC(C)=O (loss of hydrogen bromide)

Start (Å)
C 1.465 -1.644 0.412
C 0.388 -1.006 -0.015
O -0.748 -0.885 0.753
C -1.038 0.399 1.132
C -2.365 0.460 1.816
O -0.295 1.315 0.923
O 0.191 -0.469 -1.254
C 1.103 0.463 -1.674
O 0.425 1.292 -2.514
Br 2.619 -0.397 -2.684
H 2.302 -1.802 -0.245
H 1.489 -2.011 1.424
H -2.405 -0.278 2.614
H -2.521 1.457 2.209
H -3.144 0.215 1.097
H 1.601 0.946 -0.838
H 1.058 1.867 -2.952

Saddle point (Å), 68 kJ/mol above the start
C 1.334 -1.553 0.254
C 0.215 -0.905 -0.005
O -0.880 -0.828 0.792
C -1.174 0.447 1.243
C -2.430 0.436 2.045
O -0.475 1.380 0.979
O -0.028 -0.287 -1.244
C 0.877 0.534 -1.650
O 0.675 1.088 -2.774
Br 3.349 -0.068 -2.739
H 2.114 -1.614 -0.494
H 1.456 -2.015 1.220
H -2.371 -0.331 2.813
H -2.582 1.413 2.488
H -3.264 0.188 1.390
H 1.700 0.793 -1.000
H 1.610 1.246 -3.114

Product (Å), -23 kJ/mol from the start
C 0.828 -2.097 0.314
C -0.105 -1.209 0.015
O -1.076 -0.817 0.898
C -1.026 0.509 1.255
C -2.206 0.874 2.091
O -0.129 1.226 0.915
O -0.280 -0.648 -1.223
C 0.742 0.117 -1.689
O 0.697 0.591 -2.783
Br 3.794 1.808 -3.157
H 1.503 -2.451 -0.448
H 0.899 -2.482 1.317
H -2.282 0.192 2.936
H -2.102 1.897 2.434
H -3.111 0.768 1.497
H 1.561 0.229 -0.974
H 2.421 1.412 -3.196

Changing bonds at start, saddle and product (Å; atoms numbered as listed): C8-Br10 2.01, 2.77, 3.79; O9-H17 0.96, 1.01, 1.95; Br10-H17 2.76, 2.21, 1.43


CN1NC1=O → CN1OC1=N ([1,3] shift of a group)

Start (Å)
C -0.471 -0.365 -1.093
N -0.024 0.673 -0.168
N -0.382 0.290 1.333
C 0.893 0.310 0.784
O 2.039 0.091 0.996
H -1.487 -0.148 -1.402
H -0.423 -1.355 -0.640
H 0.185 -0.327 -1.961
H -0.619 1.169 1.785

Saddle point (Å), 130 kJ/mol above the start
C -0.487 -0.280 -1.269
N -0.111 0.846 -0.453
N -0.281 0.066 1.739
C 0.427 0.506 0.764
O 1.670 0.715 0.628
H -1.057 0.058 -2.128
H -1.041 -1.011 -0.674
H 0.431 -0.763 -1.620
H 0.160 0.201 2.646

Product (Å), +78 kJ/mol from the start
C -0.321 -0.291 -1.289
N -0.078 0.867 -0.420
N -0.452 0.216 1.939
C 0.155 0.523 0.895
O 1.343 0.684 0.329
H -0.821 0.067 -2.183
H -0.936 -1.032 -0.779
H 0.633 -0.736 -1.564
H 0.191 0.041 2.705

Changing bonds at start, saddle and product (Å; atoms numbered as listed): N2-N3 1.59, 2.33, 2.48; N2-O5 2.44, 2.09, 1.62